Computed activation energies (gas phase, electronic energies; relative to separate molecules)

# C=C/C=C/OC.O=Cc1cccs1

| product | barrier (kJ/mol) | kind |
|---|---|---|
| CO[C@@H]1C=CC[C@@H]2C=CS[C@@]21C=O | 119 ± 4 | [4+2] cycloaddition |
| COC=C=CCC(O)c1cccs1 | 178 ± 4 | addition |
| C=C=CC(OC)OCc1cccs1 | 222 ± 4 | addition |

# C=C/C=C/OC.C=O

| product | barrier (kJ/mol) | kind |
|---|---|---|
| COC1C=CCOC1 | 114 ± 1 | [4+2] cycloaddition |
| C=C=CC(CO)OC | 181 ± 2 | addition |
| C=C=CC(OC)OC | 201 ± 1 | addition |
| COC/C=C/CC=O | 269 ± 1 | addition |
| C=CC(C=O)COC | 289 ± 1 |  |
| C=C/C(=C/OC)CO | 315 ± 2 | addition |

# C=C/C=C/OC.COCC=O

| product | barrier (kJ/mol) | kind |
|---|---|---|
| COC[C@@H]1OCC=C[C@@H]1OC | 122 ± 2 | [4+2] cycloaddition |
| COC/C=C\CC(=O)COC | 148 ± 2 | addition |

# C=CC(=C)OC.O=CO

| product | barrier (kJ/mol) | kind |
|---|---|---|
| C=CC(C)(OC)OC=O | 95 ± 2 | addition |
| COC1=CCOC(O)C1 | 135 ± 2 | [4+2] cycloaddition |
| CO/C(C)=C/CC(=O)O | 185 ± 2 | addition |